Isomers by computed energy, kcal/mol (gas phase, no zero-point energy; best shapes found; machine-learned potential, ±0.8 kcal/mol)

| isomer | energy |
|---|---|
| O=C(CCl)CC(=O)c1ccco1 | 0 |
| O=C(/C=C(/O)CCl)c1ccco1 | 4 |
| O=C1CC(=O)[C@@H](Cl)[C@H]2C=C[C@H]1O2 | 56 |

---

| isomer | energy |
|---|---|
| N#Cc1ccc(/C(O)=C/C=O)cc1 | 0 |
| N#Cc1ccc(C(=O)CC=O)cc1 | 5 |
| N#Cc1ccc(C(=O)/C=C/O)cc1 | 8 |
| N#CC1=CC2C(=O)CC(=O)C2=CC1 | 17 |
| N#CC1=CC=C2C(=O)C=COC2C1 | 26 |
| N#CC1=CCC2(C=C1)OC=CC2=O | 28 |
| N#CC1=C[C@H]2C3=C[C@@H]1O[C@@H]2CC3=O | 55 |
| C=COC1C=C(C#N)C=CC1=C=O | 56 |
| N#CC1=C[C@H]2O[C@@H]3CC(=O)C2=C[C@H]13 | 83 |

---

| isomer | energy |
|---|---|
| C=C1CC(C)(O)CO1 | 0 |
| C=C1COC(C)(C)O1 | 1 |
| C=C(C)OCC(C)=O | 5 |
| C=C1COC(C)CO1 | 12 |
| C=C(O)COC(=C)C | 16 |
| C=C(C)O/C=C(\C)O | 18 |

---

| isomer | energy |
|---|---|
| CC(=O)C/C(O)=C/C(=O)C(C)C | 0 |
| CC(=O)CC(=O)CC(=O)C(C)C | 3 |
| CC(=O)C/C(O)=C\C(=O)C(C)C | 6 |
| C/C(O)=C\C(=O)CC(=O)C(C)C | 9 |
| C=C(O)CC(=O)CC(=O)C(C)C | 12 |
| CC(=O)CC1=CC(O)(C(C)C)O1 | 32 |

---

| isomer | energy |
|---|---|
| FC(=S)C#CC1=C(Cl)CCC1 | 0 |
| C=C/C(C#CC(F)=S)=C(\C)Cl | 15 |
| C=C(Cl)C1(C#CC(F)=S)CC1 | 27 |
| C=C(Cl)C1=C=C=C(F)SCC1 | 34 |
| C=C(Cl)C1=C(C2=C(F)S2)CC1 | 49 |
| C=C(Cl)[C@]12C[C@H]1C2=C=C(F)S | 60 |

---

| isomer | energy |
|---|---|
| O=C(CC(=O)C(F)(F)F)Cc1ccccc1 | 0 |
| O=C(C/C(O)=C\c1ccccc1)C(F)(F)F | 8 |
| O=C1CC2=C[C@H]3C=C[C@@H]2O[C@@]3(C(F)(F)F)C1 | 45 |